Lowest calculated barriers found (gas phase, no zero-point energy; relative to separate molecules; ±4 kJ/mol)

{"reactant": "C=CC(N)C=S.O=C=C(F)CP", "reactions_kj_mol": [{"product": "C=CC(N)CSC(=O)/C(F)=C/P", "barrier": 54, "reaction_energy": -210, "type": "addition"}, {"product": "C=C[C@@H](N)[C@H](S)C(=O)/C(F)=C/P", "barrier": 97, "reaction_energy": -185, "type": "addition"}]}